Calculated barriers (gas phase, electronic energies; relative to separate molecules)

product, barrier (kJ/mol)

# C=NC(=S)C#N.OCC(O)CBr
N#C/C(S)=N/C[C@@H](O)[C@@H](O)CBr	155 ± 4  (addition)
C/N=C(/C#N)SOCC(O)CBr	221 ± 4  (addition)

---

# CC1=C=CCN(C)C1(F)C=O
C/N=C(/F)C=O.C=CC#CC	106 ± 3  (retro-[4+2] cycloaddition)
C#C/C(C)=C(/F)C=O.C=NC	181 ± 4  (retro-[4+2] cycloaddition)
CN1CC#C[C@@]2(C)[C@@H](O)[C@@]12F	219 ± 3
C=O.CC1=C(F)N(C)CC#C1	326 ± 3  (loss of formaldehyde)

---

# C=N/C(CC)=C(\C)[SiH3]
C=C([SiH3])/C(CC)=N\C	142 ± 2  ([1,5] hydrogen shift)
CCC1=NCCC1[SiH3]	308 ± 2
C=N[C@@H]1[C@H](C)[C@]1(C)[SiH3]	325 ± 2
C.C=NC(=C)C(C)=[SiH2]	349 ± 9  (loss of methane)